Computed reactant, transition state and product (electronic energies, gas phase; ±0.3 kcal/mol)

C[C@H]1[C@H]2CO[C@@]12O → C=CC(C)C(=O)O

Start (Å)
C -1.09 -0.05 1.48
C -0.89 -0.29 0.01
C -0.12 0.65 -0.93
C 1.14 1.11 -0.23
O 1.52 -0.26 0.10
C 0.38 -0.75 -0.59
O 0.52 -1.92 -1.25
H -1.39 -0.96 1.98
H -0.17 0.29 1.95
H -1.86 0.70 1.64
H -1.73 -0.72 -0.51
H -0.55 1.06 -1.82
H 1.03 1.72 0.67
H 1.88 1.55 -0.90
H 1.28 -1.85 -1.83

Saddle point (Å), 24.8 kcal/mol above the start
C -1.09 -0.10 1.41
C -0.83 -0.24 -0.08
C -0.38 1.01 -0.80
C 1.00 1.22 -0.36
O 1.57 -0.26 -0.27
C 0.44 -0.91 -0.42
O 0.51 -2.15 -0.85
H -1.29 -1.06 1.89
H -0.25 0.36 1.92
H -1.96 0.55 1.54
H -1.65 -0.75 -0.58
H -0.56 1.05 -1.87
H 1.16 1.57 0.66
H 1.66 1.72 -1.06
H 1.40 -2.29 -1.21

Product (Å), -50.3 kcal/mol from the start
C -0.34 -0.09 1.53
C -0.44 -0.39 0.05
C -0.31 0.82 -0.85
C -0.05 2.06 -0.43
O 1.55 -1.74 0.28
C 0.60 -1.40 -0.37
O 0.35 -1.90 -1.60
H -0.45 -1.01 2.11
H 0.63 0.33 1.77
H -1.12 0.61 1.83
H -1.41 -0.85 -0.18
H -0.44 0.63 -1.91
H 0.08 2.29 0.62
H 0.03 2.87 -1.14
H 1.07 -2.51 -1.80

Bond lengths, start to saddle to product (Å; atoms in order): C3–C6 1.52, 2.12, 2.45; C4–O5 1.46, 1.59, 4.18